Calculated reaction energies (gas phase, no zero-point energy; reactants and products apart; closed-shell steps only; from a machine-learned potential, ±3 kJ/mol)

Reactions of BCC(C)F.Bn1cccc1O
* BN1CC=C[C@@]1(O)BC[C@@H](C)F, reaction energy -59 kJ/mol  (addition)
* BC[C@@H](F)C[C@@H]1C=C[C@@H](O)N1B, reaction energy -30 kJ/mol  (addition)

---

Reactions of NC1=C2OC(=S)NC2C1
* C=C(N)c1c[nH]c(=S)o1, reaction energy -135 kJ/mol  (ring opening)
* NC1=C2OC(S)=NC2C1, reaction energy 54 kJ/mol  ([1,3] hydrogen shift)
* N=C1C[C@@H]2N[C@@]3(S)O[C@@]123, reaction energy 209 kJ/mol
* CC1NC(=S)OC1=C=N, reaction energy -37 kJ/mol
* NC(=C=O)CCN=C=S, reaction energy -52 kJ/mol

---

Reactions of COCOCCl.C[C@@H]1O[Si@@H]1C
* COC[C@H](C)O[Si@H](C)OCCl, reaction energy -316 kJ/mol
* CCO[Si@H](C)[C@H](Cl)OCOC, reaction energy -179 kJ/mol

---

Reactions of C=C(C)C(S)(C=O)OC
* C=C(C)[C@@]1(OC)S[C@H]1O, reaction energy 14 kJ/mol
* C=C(C)C(=S)C=O.CO, reaction energy 56 kJ/mol  (loss of methanol)
* COC(=S)C(C)(C)C=O, reaction energy -82 kJ/mol
* C=C1C[C@@H](O)[C@@]1(S)OC, reaction energy 40 kJ/mol
* C=C(C)C(=C=O)OC.S, reaction energy 106 kJ/mol  (loss of hydrogen sulfide)
* C=C(C)C(=S)OC.[C-]#[O+].[H][H], reaction energy 60 kJ/mol
* C=C(C)C(=S)OC.C=O, reaction energy 38 kJ/mol  (loss of formaldehyde)

---

Reactions of C[C@@H](F)[C@@H](N)Br.[C-]#[N+]NC=O
* [C-]#[N+]N[C@@H](O)N[C@@H](Br)[C@@H](C)F, reaction energy -29 kJ/mol  (addition)
* C#[N+][NH-].C[C@@H](F)[C@H](Br)NC=O, reaction energy 27 kJ/mol

---

Reactions of F[C@@H](Cl)[C@H]1OCCS1
* F[C@@H]1SCCO[C@@H]1Cl, reaction energy 1 kJ/mol
* Cl.F/C=C1\OCCS1, reaction energy 82 kJ/mol  (loss of hydrogen chloride)
* Cl/C=C1/OCCS1.F, reaction energy 40 kJ/mol  (loss of hydrogen fluoride)
* F/C(Cl)=C\OCCS, reaction energy 101 kJ/mol
* C=CS[C@H](O)[C@@H](F)Cl, reaction energy 46 kJ/mol
* OCCS/C=C(/F)Cl, reaction energy 57 kJ/mol
* C=CO[C@@H](S)[C@@H](F)Cl, reaction energy 77 kJ/mol
* O=CCSCC(F)Cl, reaction energy 3 kJ/mol